Calculated reactions and barriers (electronic energies, gas phase; relative to separate molecules; ±0.8 kcal/mol)

C(C1=[CH:1]CC1)=[CH2:2].c1c[cH:3]c[nH]1 → C(=C1\CC[CH:1]1[c:3]1cc[nH]c1)/[CH3:2] (addition): broken C3–H4; formed C1–C3, C2–H4; barrier 44.6 kcal/mol; ΔE = -25.1 kcal/mol

C=C[C:1]1=C[CH2:2]C1.c1c[cH:3][cH:4][nH]1 → C=C[C@@:1]1([C@H:4]2NC=C[CH2:3]2)C=[CH:2]C1 (addition): broken C2–H5; formed C1–C4, H5–C3; barrier 47.2 kcal/mol; ΔE = +4.6 kcal/mol

C=C[C:2]1=[CH:1]CC1.c1c[nH:4]c[cH:3]1 → C=C[C@@H:2]1CC[C@H:1]1[C@@H:3]1C=C[N:4]=C1 (addition): broken N4–H5; formed C1–C3, C2–H5; barrier 49.9 kcal/mol; ΔE = -6.8 kcal/mol

C(C1=[CH:1]CC1)=[CH2:2].c1c[cH:3][nH:4]c1 → C1=C[C@H:3]([C@@H:1]2CC/C2=C\[CH3:2])[N:4]=C1 (addition): broken N4–H5; formed C1–C3, C2–H5; barrier 57.6 kcal/mol; ΔE = -10.7 kcal/mol

C(C1=[CH:1]CC1)=[CH2:2].c1c[nH][cH:3]c1 → C(=C1/CC[CH:1]1[c:3]1ccc[nH]1)/[CH3:2] (addition): broken C3–H4; formed C1–C3, C2–H4; barrier 69.5 kcal/mol; ΔE = -27.6 kcal/mol

C(C1=[CH:1]CC1)=[CH2:2].c1c[cH:3]c[nH]1 → C(=C1CC[CH2:1]1)[CH2:2][c:3]1cc[nH]c1 (addition): broken C3–H4; formed C1–H4, C2–C3; barrier 72.4 kcal/mol; ΔE = -22.3 kcal/mol